Calculated reactions, lowest barriers found (gas phase, electronic energies; products apart; closed-shell steps only; from a machine-learned potential)

Reactions of CC(=O)CC(CCF)C(=O)O
  C[C@@]1(O)C[C@@H](CCF)C(=O)O1   ΔE = -0.14 ± 0.03 eV, Ea = 1.86 ± 0.03 eV
  CC1(O)CC(CCF)=C(O)O1   ΔE = +0.91 ± 0.03 eV, Ea = 2.09 ± 0.03 eV
  C=C1CC(CCF)C(O)(O)O1   ΔE = +0.78 ± 0.03 eV, Ea = 2.41 ± 0.03 eV
  C=C(O)CC(CCF)C(=O)O   ΔE = +0.42 ± 0.03 eV, Ea = 3.04 ± 0.03 eV  ([1,3] hydrogen shift)
  C/C(O)=C/C(CCF)C(=O)O   ΔE = +0.38 ± 0.03 eV, Ea = 3.19 ± 0.03 eV  ([1,3] hydrogen shift)
  CC(=O)CCCCF.O=C=O   ΔE = -0.15 ± 0.03 eV, Ea = 3.30 ± 0.03 eV  (loss of carbon dioxide)
  CC(=O)CC(CCF)=C(O)O   ΔE = +0.87 ± 0.03 eV, Ea = 3.51 ± 0.03 eV  ([1,3] hydrogen shift)
  CC(=O)OC(=O)C(C)CCF   ΔE = +0.16 ± 0.03 eV, Ea = 3.56 ± 0.03 eV
Reactions of C#CCCC(C(=O)O)C(C)(C)C
  C#C.C=CC(C(=O)O)C(C)(C)C   ΔE = +1.28 ± 0.02 eV, Ea = 4.95 ± 0.02 eV  (loss of acetylene)
Reactions of O=C(O)C(Cl)Cc1cccs1
  O=C1O[C@@]2(CC=CS2)C[C@H]1Cl   ΔE = +0.58 ± 0.03 eV, Ea = 2.43 ± 0.03 eV
  Cl.O=C(O)/C=C/c1cccs1   ΔE = +0.43 ± 0.03 eV, Ea = 2.66 ± 0.03 eV  (loss of hydrogen chloride)
  O=C1O[C@@H]2C=CS[C@H]2C[C@H]1Cl   ΔE = +0.93 ± 0.03 eV, Ea = 2.83 ± 0.03 eV
  C=C(Cl)C(=O)O.c1ccsc1   ΔE = +1.14 ± 0.03 eV, Ea = 3.18 ± 0.09 eV
  ClCCc1cccs1.O=C=O   ΔE = -0.32 ± 0.03 eV, Ea = 3.33 ± 0.03 eV  (loss of carbon dioxide)
  OC1=C(Cl)CC2(CC=CS2)O1   ΔE = +1.57 ± 0.03 eV, Ea = 3.36 ± 0.09 eV
  O.O=C=C(Cl)Cc1cccs1   ΔE = +1.87 ± 0.03 eV, Ea = 3.69 ± 0.03 eV  (loss of water)
  O=C(O)C(Cl)/C=C1/C=CCS1   ΔE = +0.67 ± 0.03 eV, Ea = 4.36 ± 0.03 eV  ([1,5] hydrogen shift)
Reactions of O=C(O)CCC1CO1
  O=C1CCC(CO)O1   ΔE = -0.85 ± 0.01 eV, Ea = 2.43 ± 0.01 eV
  CC(=O)CCC(=O)O   ΔE = -1.29 ± 0.01 eV, Ea = 2.62 ± 0.09 eV
  O=CCCCC(=O)O   ΔE = -0.96 ± 0.01 eV, Ea = 2.73 ± 0.09 eV
  O=C(O)C/C=C/CO   ΔE = -0.37 ± 0.01 eV, Ea = 2.76 ± 0.01 eV
  O=C(O)[C@@H]1C[C@H]1CO   ΔE = -0.28 ± 0.01 eV, Ea = 3.09 ± 0.01 eV
  CCC1CO1.O=C=O   ΔE = -0.18 ± 0.01 eV, Ea = 3.35 ± 0.01 eV  (loss of carbon dioxide)
  O.O=C=CCC1CO1   ΔE = +1.69 ± 0.01 eV, Ea = 3.48 ± 0.01 eV  (loss of water)
Reactions of CC(C(=O)O)c1ccco1
  C/C=C1/CC=CO1.O=C=O   ΔE = +0.44 ± 0.02 eV, Ea = 1.88 ± 0.02 eV  (loss of carbon dioxide)
  C/C=C1\C=CCO1.O=C=O   ΔE = +0.39 ± 0.02 eV, Ea = 2.46 ± 0.02 eV  (loss of carbon dioxide)
  C/C=C1/C=CCO1.O=C=O   ΔE = +0.33 ± 0.02 eV, Ea = 2.48 ± 0.02 eV  (loss of carbon dioxide)
  CCc1ccco1.O=C=O   ΔE = -0.27 ± 0.02 eV, Ea = 3.25 ± 0.02 eV  (loss of carbon dioxide)
  CC(=C=O)c1ccco1.O   ΔE = +1.49 ± 0.02 eV, Ea = 3.40 ± 0.02 eV  (loss of water)
  O=C(O)[C@@H]1C[C@@]12C=CCO2   ΔE = +1.23 ± 0.02 eV, Ea = 3.64 ± 0.02 eV
Reactions of COCC(C)C(=O)O
  C=C(C)C(=O)O.CO   ΔE = +0.62 ± 0.01 eV, Ea = 2.59 ± 0.01 eV  (loss of methanol)
  CCCOC.O=C=O   ΔE = -0.18 ± 0.01 eV, Ea = 3.26 ± 0.01 eV  (loss of carbon dioxide)
  COCC(C)=C(O)O   ΔE = +0.94 ± 0.01 eV, Ea = 3.37 ± 0.01 eV  ([1,3] hydrogen shift)
  COCC(C)=C=O.O   ΔE = +1.63 ± 0.01 eV, Ea = 3.47 ± 0.01 eV  (loss of water)
  CC1COCC1=O.O   ΔE = +0.64 ± 0.01 eV, Ea = 3.61 ± 0.01 eV  (loss of water)
  C=O.CC(C)C(=O)O   ΔE = +0.37 ± 0.01 eV, Ea = 3.91 ± 0.09 eV  (loss of formaldehyde)
Reactions of CC(=O)CCC(B(O)O)C(=O)O
  CC1=CCC(B(O)O)C(O)(O)O1   ΔE = +0.64 ± 0.04 eV, Ea = 2.07 ± 0.04 eV
  CC(=O)CCC1B(O)OC1(O)O   ΔE = +1.29 ± 0.04 eV, Ea = 2.34 ± 0.04 eV
  C/C(O)=C/CC(B(O)O)C(=O)O   ΔE = +0.46 ± 0.04 eV, Ea = 3.10 ± 0.04 eV  ([1,3] hydrogen shift)
  CC(=O)CCCB(O)O.O=C=O   ΔE = 0.00 ± 0.04 eV, Ea = 3.46 ± 0.04 eV  (loss of carbon dioxide)
  C.O=C=CCC(B(O)O)C(=O)O   ΔE = +1.38 ± 0.04 eV, Ea = 4.07 ± 0.04 eV  (loss of methane)
Reactions of N#CCC(CCl)C(=O)O
  N=C1CC(CCl)C(=O)O1   ΔE = +0.05 ± 0.03 eV, Ea = 2.63 ± 0.03 eV
  C=C=N.O=C(O)/C=C/Cl   ΔE = +2.09 ± 0.03 eV, Ea = 3.06 ± 0.03 eV
  N#CCCCCl.O=C=O   ΔE = -0.34 ± 0.03 eV, Ea = 3.42 ± 0.03 eV  (loss of carbon dioxide)
  N#CCC(=C=O)CCl.O   ΔE = +1.65 ± 0.03 eV, Ea = 3.61 ± 0.03 eV  (loss of water)